Calculated relative energies of isomers, kcal/mol (gas phase, no zero-point energy; best shapes found; machine-learned potential, ±0.5 kcal/mol)

| isomer | energy |
|---|---|
| FCc1ncc[nH]1 | 0.0 |
| FCC1=NCC=N1 | 17.5 |
| N=C1CN=C1CF | 45.1 |
| N=C(CF)C1C=N1 | 57.0 |
| [CH]/N=C(\C=N)CF | 65.3 |
| FC[C@]12N=C[C@H]1N2 | 74.3 |

| isomer | energy |
|---|---|
| C#CCC(C)/N=C(\F)CO | 0.0 |
| C=C=CC(F)(CO)/N=C\C | 5.4 |
| C=C[C@H]1N(C=C)[C@@]1(F)CO | 11.6 |